Calculated barriers (gas phase, electronic energies; closed-shell steps only; from a machine-learned potential)

Reactions of C[C@@]1(CN)C[C@](C)(S)O1

| product | barrier (kcal/mol) | kind |
|---|---|---|
| CC(=S)CC(C)(O)CN | 35.5 ± 0.6 |  |
| CC(=S)OC(C)(C)CN | 70.8 ± 0.6 |  |
| C.CC1(CN)CC(=S)O1 | 87.7 ± 2.1 | loss of methane |


Reactions of CCC/C(Br)=C/NC

| product | barrier (kcal/mol) | kind |
|---|---|---|
| C=C.C=C(Br)CNC | 64.7 ± 0.6 | loss of ethylene |
| CCCC(Br)/C=N/C | 67.0 ± 0.6 | [1,3] hydrogen shift |


Reactions of N[C@@H](S)O[C@H]1N=NCN1

| product | barrier (kcal/mol) | kind |
|---|---|---|
| [NH3+][C@@H]([S-])O[C@H]1N=NCN1 | 35.6 ± 0.6 | [1,3] hydrogen shift |


Reactions of CCC1=C(C)C=NC(OO)C1

| product | barrier (kcal/mol) | kind |
|---|---|---|
| CCC1(OO)CC=NC=C1C | 45.6 ± 0.8 | [1,5] shift of a group |
| CCc1ccncc1C.OO | 50.7 ± 0.8 |  |
| CC[C@@H]1C[C@@H]2N=C[C@@]1(C)OO2 | 54.9 ± 2.1 |  |
| CCC1=C(C)C=[NH+]C(=O)C1.[OH-] | 70.7 ± 0.8 | loss of hydroxide |